Addition, calculated barrier (gas phase, no zero-point energy; relative to separate molecules; closed-shell steps only)

barrier in kcal/mol
- NCCN=C=O.O=[O+][O-] → O=C=NCCNOOO: 22 ± 2
- C=CC(=O)O.C=CCC1=NC1 → O=C(O)CCC/C=C\C1=NC1: 27 ± 1
- C=P.O=C=NCCO → CPC(=O)/N=C/CO: 28 ± 1
- NO.O=C=NCOC(F)(F)F → NOC(=O)NCOC(F)(F)F: 30 ± 1
- C#N.C=C(C)CN=C=O → C=C(C)/C=N\C(=O)C=N: 42 ± 1
- C=C(C)CN=C=O.NO → CC(C)(CN=C=O)ON: 44 ± 1
- O=C=NC[SiH3].c1ccoc1 → O=C(/N=C\[SiH3])C1C=COC1: 45 ± 1
- O=C=NCC1CO1.P → O=CN(P)CC1CO1: 56 ± 1
- F.O=C=NCc1ccc(Cl)cc1 → O=C=NCC1(F)C=CC(Cl)=CC1: 60 ± 1
- C1=CCC=C1.O=C=NCCC(=O)O → O=C=NCCC(O)OC1C=CC=C1: 61 ± 1